Easiest reactions found, calculated (electronic energies, gas phase; relative to separate molecules; ±3 kJ/mol)

reaction, barrier, reaction energy (kJ/mol)
C=P(C)(C)C.N#CC1=CCC1>>C=P(C)(C)CC1(C#N)CCC1,111,-104